Easiest reactions found, calculated (gas phase, electronic energies; ±0.6 kcal/mol)

Start: C#C[C@@]1(CF)O[C@H]1C
* C=C=C(CF)OC=C, barrier 49.9 kcal/mol; energy change -0.5 kcal/mol
* C#C/C(=C\F)C(C)O, barrier 63.1 kcal/mol; energy change -12.1 kcal/mol
* C#C/C(=C/F)C(C)O, barrier 66.2 kcal/mol; energy change -11.8 kcal/mol